Calculated relative energies of isomers, kcal/mol (electronic energies, gas phase; best shapes found; from a machine-learned potential)

isomer,energy
CS/C=C\O,0.0
CO/C=C\S,13.0 ± 0.3
COCC=S,17.3 ± 0.4
COC[C]S,59.1 ± 0.4

---

isomer,energy
C/C=C(/C#CN=N)N=C=CO,0.0
C#C/N=C(/C#CN=N)C(C)O,5.4 ± 0.8
C[C@@H]1OC=C=N[C@@H]1C#CN=N,21.2 ± 0.8

---

isomer,energy
CCC(=O)OP(C)(C)=NC,0.0
CCC(=O)ON(C)P(C)C,48.2 ± 0.7
C/C=C(/O)ON(C)P(C)C,73.2 ± 0.7

---

isomer,energy
COC(C)[SiH2]OCC=O,0.0
COC(C)([SiH3])OCC=O,32.1 ± 0.6
CO[C@@](C)([SiH3])O[C@H]1CO1,47.0 ± 0.6

---

isomer,energy
C[SiH](N)C1CCC1,0.0
[CH2-][SiH]([NH3+])C1CCC1,55.4 ± 0.5
C[SiH]([NH3+])[C-]1CCC1,60.1 ± 0.5

---

isomer,energy
N=C=CCCBr,0.0
NC=C=CCBr,9.6 ± 0.4
NC#CCCBr,10.8 ± 0.4
N[C]/C=C\CBr,24.9 ± 0.4